Calculated reaction energies (electronic energies, gas phase; reactants and products apart; closed-shell steps only; from a machine-learned potential)

From C#CCNOC.Cn1[nH]c(=O)sc1=O
  C=C(CNOC)Oc1nn(C)c(=O)s1   ΔE -28.0 ± 1.0 kcal/mol
  CONC=C=CC1(O)NN(C)C(=O)S1   ΔE -3.6 ± 1.0 kcal/mol
  CO[NH+]1C[C-]1COc1nn(C)c(=O)s1   ΔE 25.2 ± 1.0 kcal/mol

* * *

From CC#CC(F)(Br)OC=N
  CC(=C=C(F)Br)NC=O   ΔE -15.2 ± 0.6 kcal/mol
  CC#CC(=O)F.N=CBr   ΔE -5.3 ± 0.6 kcal/mol
  CC(Br)=C=C(F)OC=N   ΔE 0.6 ± 0.6 kcal/mol
  CC=C=C(F)Br.N=C=O   ΔE -5.9 ± 0.6 kcal/mol
  CC#CC(F)(Br)NC=O   ΔE -15.5 ± 0.6 kcal/mol
  CC(=C=C(F)Br)OC=N   ΔE 4.5 ± 0.6 kcal/mol

* * *

From C=C[Si@H](F)[C@@H](C)F
  C=CC(C)[SiH](F)F   ΔE -52.3 ± 0.5 kcal/mol
  C=C[SiH](F)C=C.F   ΔE 9.3 ± 0.5 kcal/mol
  C/C=[SiH]/F.C=CF   ΔE 53.5 ± 0.5 kcal/mol
  C[C@H]1[C@@H](CF)[Si@@H]1F   ΔE 16.6 ± 0.5 kcal/mol
  C=C/[Si](F)=C/C.F   ΔE 31.4 ± 0.5 kcal/mol
  C=C/[SiH]=C(/C)F.F   ΔE 83.1 ± 0.5 kcal/mol
  C[C@H]1C[C@@H](F)[Si@H]1F   ΔE 3.6 ± 0.5 kcal/mol

* * *

From C[C@H]1[C@H](O)C[C@@]1(C)N
  C/C=C(/C)N.C=CO   ΔE 16.8 ± 0.6 kcal/mol
  C=C(N)[C@@H](C)[C@@H](C)O   ΔE -7.1 ± 0.6 kcal/mol
  CC1=CCC1(C)N.O   ΔE 15.3 ± 0.6 kcal/mol
  C[C@H]1C=C[C@@]1(C)N.O   ΔE 18.8 ± 0.6 kcal/mol
  CC(C=O)C(C)(C)N   ΔE -10.5 ± 0.6 kcal/mol

* * *

From CO/C=C1\O[C@H](C)C[C@H]1C
  C=CCC(C)C(=O)COC   ΔE 2.9 ± 0.4 kcal/mol
  C=CCC(C)/C(O)=C/OC   ΔE 10.2 ± 0.4 kcal/mol
  C=C1O[C@H](C)C[C@H]1C.C=O   ΔE 6.4 ± 0.4 kcal/mol

* * *

From O=NC#CC#CC(=O)C(=O)O
  O=NC#CC#CC1(O)OC1=O   ΔE 31.3 ± 0.8 kcal/mol
  O=NC1=C=C=C=C(C(=O)O)O1   ΔE 44.3 ± 0.8 kcal/mol
  N#CC#CC(=O)C(=O)C(=O)O   ΔE -79.1 ± 0.8 kcal/mol

* * *

From CC(C)(F)SCN
  C=N.CC(C)(F)S   ΔE 22.6 ± 0.5 kcal/mol
  C=C(C)SCN.F   ΔE 16.2 ± 0.5 kcal/mol
  C=C(C)F.NCS   ΔE 24.6 ± 0.5 kcal/mol
  CC(C)(F)SC=N.[H][H]   ΔE 30.3 ± 0.5 kcal/mol

* * *

From CC(=N)CN=O.O=CC(F)(F)Cl
  CC(=N)/C=N/OC(O)C(F)(F)Cl   ΔE -37.5 ± 0.8 kcal/mol
  C=C(CN=O)NOCC(F)(F)Cl   ΔE 25.4 ± 0.8 kcal/mol
  N=C(CN=O)CC(O)C(F)(F)Cl   ΔE -23.3 ± 0.8 kcal/mol

* * *

From CC(=C=O)/C(F)=C1\NCO1
  C=[NH+]/C([O-])=C(/F)C(C)=C=O   ΔE -2.4 ± 0.7 kcal/mol

* * *

From N#C[C@]1(Cl)C[C@H]1Cl
  N#C/C(Cl)=C/CCl   ΔE -11.3 ± 0.5 kcal/mol
  N#C/C(=C/Cl)CCl   ΔE -13.6 ± 0.5 kcal/mol
  Cl.N#CC1=CC1Cl   ΔE 32.8 ± 0.5 kcal/mol
  Cl.N#CC1(Cl)C=C1   ΔE 34.3 ± 0.5 kcal/mol
  N=C1[C@@H]2[C@@H](Cl)[C@]12Cl   ΔE 36.2 ± 0.5 kcal/mol
  Cl.N#CC1=C(Cl)C1   ΔE 36.1 ± 0.5 kcal/mol

* * *

From C=C[C@H](Br)C=C=N[C@]1(C)CO1
  C[C@@]1(N2[C][C@@H]3[C@@H](Br)[C@@H]3C2)CO1   ΔE 17.6 ± 0.8 kcal/mol
  Br.C=C=CC=C=NC1(C)CO1   ΔE 29.4 ± 0.8 kcal/mol
  C=C1CO1.C=CC(Br)CC#N   ΔE 7.6 ± 0.8 kcal/mol
  C=C[C@H](Br)C=C=N[C@@H](C)C=O   ΔE -16.2 ± 0.8 kcal/mol
  C=CC(Br)C=C=NC(=C)CO   ΔE -8.6 ± 0.8 kcal/mol

* * *

From CC1(P)OC1=O.CNC1=CSC1
  C/N=C1/CS[C@H]1[C@@]1(O)O[C@@]1(C)P   ΔE -20.5 ± 0.8 kcal/mol